Calculated reactions, lowest barriers found (gas phase, electronic energies; from a machine-learned potential)

From C/C([O-])=C\N(C)C

| product | barrier (kcal/mol) | reaction energy (kcal/mol) | kind |
|---|---|---|---|
| [CH2-]/C(O)=C\N(C)C | 49.8 ± 0.5 | 29.4 ± 0.5 | [1,3] hydrogen shift |
| C/C(O)=[C-]\N(C)C | 57.2 ± 0.5 | 34.9 ± 0.5 | [1,3] hydrogen shift |

From CS(=O)(=O)C/C([O-])=C/C1CO1

| product | barrier (kcal/mol) | reaction energy (kcal/mol) | kind |
|---|---|---|---|
| CS(=O)(=O)C/C(O)=C/C=C/[O-] | 25.1 ± 0.8 | -15.7 ± 0.8 |  |
| CS(=O)([O-])=C/C(O)=C/C1CO1 | 44.2 ± 0.8 | 8.6 ± 0.8 | [1,3] hydrogen shift |
| CS(=O)(=O)C/C([O-])=C/CC=O | 48.7 ± 2.1 | -25.2 ± 0.8 |  |
| [CH2-]O/C=C\C(=O)CS(C)(=O)=O | 57.9 ± 2.2 | 33.3 ± 0.9 | ring opening |
| CO/C(=C\C1CO1)CS(=O)[O-] | 67.0 ± 0.9 | 11.7 ± 0.8 | [1,4] shift of a group |

From C=C([O-])CP(C)C

| product | barrier (kcal/mol) | reaction energy (kcal/mol) | kind |
|---|---|---|---|
| C=C([CH2-])OP(C)C | 33.2 ± 0.5 | 26.6 ± 0.5 | [1,3] shift of a group |
| C=C(O)[CH-]P(C)C | 44.1 ± 0.5 | 18.2 ± 0.5 | [1,3] hydrogen shift |
| [CH-]=C(O)CP(C)C | 64.1 ± 0.5 | 43.6 ± 0.5 | [1,3] hydrogen shift |

From C=C([O-])Cc1ccncc1

| product | barrier (kcal/mol) | reaction energy (kcal/mol) | kind |
|---|---|---|---|
| C=C(O)C=C1C=C[N-]C=C1 | 37.5 ± 0.7 | 8.5 ± 0.7 | [1,3] hydrogen shift |
| C=C([CH2-])Oc1ccncc1 | 53.4 ± 0.7 | 35.4 ± 0.7 | [1,3] shift of a group |
| [CH-]=C(O)Cc1ccncc1 | 63.1 ± 0.7 | 42.5 ± 0.7 | [1,3] hydrogen shift |
| O=C1CC2=CC(C1)[N-]C=C2 | 63.2 ± 0.7 | 53.9 ± 0.7 | ring closure (ring of 6) |
| C=C(O)Cc1c[c-]ncc1 | 80.6 ± 0.7 | 47.1 ± 0.7 | hydrogen shift |